Calculated relative energies of isomers, kcal/mol (electronic energies, gas phase; best shapes found; from a machine-learned potential)

| isomer | energy |
|---|---|
| CCC[C@@H]1CCC[C@@H]1BS | 0.0 |
| C=C(BS)C(CC)CCC | 10.8 ± 0.7 |
| CCC[C@@H](CC)[C@]1(C)BS1 | 19.3 ± 0.7 |

---

| isomer | energy |
|---|---|
| C=C1SC12O[SiH2]N=C2S | 0.0 |
| C#CSC1O[SiH2]NC1=S | 2.3 ± 0.6 |
| C#CSC1=C(S)N[SiH2]O1 | 20.4 ± 0.6 |
| C=C=[S+]C1=C([S-])N[SiH2]O1 | 29.6 ± 0.6 |
| C#CSC1=C([S-])[NH2+][SiH2]O1 | 45.1 ± 0.6 |

---

| isomer | energy |
|---|---|
| C[C@@H]1NCC[C@H]1CO | 0.0 |
| CC1NCCCCO1 | 3.1 ± 0.6 |
| C/C=N/C(C)CCO | 4.2 ± 0.6 |
| C/C=N\CCCCO | 9.6 ± 0.6 |

---

| isomer | energy |
|---|---|
| CCC1(C)CCSN1CF | 0.0 |
| CC[C@@]1(C)[C@H](F)CCN1S | 2.2 ± 0.7 |
| C=CC(C)(CC)N(S)CF | 19.4 ± 0.7 |

---

| isomer | energy |
|---|---|
| CB1CCC1 | 0.0 |
| CBC1CC1 | 4.7 ± 0.4 |
| C=BCCC | 16.4 ± 0.3 |

---

| isomer | energy |
|---|---|
| CCC(=S)C(=O)Br | 0.0 |
| S=C1CCOC1Br | 4.4 ± 0.5 |
| SC1=CCOC1Br | 5.3 ± 0.5 |
| O=CC(=S)CCBr | 6.1 ± 0.5 |
| SC1=C(Br)OCC1 | 10.4 ± 0.5 |
| [S-][C@@H]1CC=[O+][C@@H]1Br | 55.5 ± 2.1 |